Isomers by computed energy, kJ/mol (gas phase, electronic energies; best shapes found; from a machine-learned potential, ±3 kJ/mol)

NCN1[C][C@H](O)C[C@H]1O  0
CC(O)[N+](=C=C[O-])CN  21
CC(O)N(C#CO)CN  61

N/C(=N/Cl)N1CCCO1  0
N=C(NCl)N1CCCO1  15
C=CCO/N=C(\N)NCl  47
N=C([N-]Cl)[NH+]1CCCO1  104